Calculated relative energies of isomers, kcal/mol (electronic energies, gas phase; best shapes found; from a machine-learned potential, ±0.6 kcal/mol)

| isomer | energy |
|---|---|
| C=C1C(=O)C(=C)C1=S | 0.0 |
| C#CC1=C(C=S)CO1 | 34.1 |
| C=C=C1OCC1=C=S | 43.6 |
| C1#CSCC#COC1 | 63.2 |
| C=C1C(=S)C2=C1OC2 | 65.1 |
| C#CC1=C([C]S)CO1 | 79.0 |